Computed reactions, easiest found (gas phase, no zero-point energy; relative to separate molecules; products apart, ions in contact; closed-shell steps only)

reaction, reaction energy, barrier (kcal/mol)
C/C=C/P(C)CC -> C=C.CC/C=P\C | 32 ± 1 | 54 ± 1
C/C=C/P(C)CC -> C=C.CC/C=P/C | 31 ± 1 | 55 ± 1
C/C=C/P(C)CC -> CC1CCP(C)C1 | -16 ± 1 | 97 ± 1
C=NC(N)OC.CC(S)O[SiH3] -> [CH2-][NH+]([SiH2]OC(C)S)C(N)OC | 23 ± 1 | 45 ± 1
C=NC(N)OC.CC(S)O[SiH3] -> C=NC(N)O.CC(C)(S)O[SiH3] | -14 ± 1 | 95 ± 2
CS[C@@H]1[C@@H](C#CCl)C[C@H]1C -> C=CC.CS/C=C/C#CCl | 22 ± 1 | 64 ± 2
CS[C@@H]1[C@@H](C#CCl)C[C@H]1C -> CS[C@H]1[C@@H]2C/C(=C/Cl)[C@H]1C2 | -25 ± 1 | 70 ± 2
C[C@H]1O[C@H](O)[C@]1(C#CF)N=O -> C/C=C(\C#CF)N=O.O=CO | -13 ± 1 | 32 ± 1
C[C@H]1O[C@H](O)[C@]1(C#CF)N=O -> CC(OC=O)/C(C#CF)=[NH+]/[O-] | -30 ± 1 | 32 ± 1
C[C@H]1O[C@H](O)[C@]1(C#CF)N=O -> CC(OC=O)/C(C#CF)=N/O | -39 ± 1 | 34 ± 1
C[C@H]1O[C@H](O)[C@]1(C#CF)N=O -> C=COC(O)C(=C=CF)N=O | -7 ± 1 | 43 ± 1
C[C@H]1O[C@H](O)[C@]1(C#CF)N=O -> C[C@@H](O)[C@](C#CF)(C=O)N=O | -7 ± 1 | 44 ± 1
C[C@H]1O[C@H](O)[C@]1(C#CF)N=O -> CC1=C(C#CF)C(O)O1.N=O | 26 ± 1 | 44 ± 1
C/C(=C/N)C(C)(Cl)CN -> C/C(C=[NH2+])=C(/C)CN.[Cl-] | 12 ± 1 | 15 ± 1
C/C(=C/N)C(C)(Cl)CN -> C/C(Cl)=C(/C)CN.C=N | 29 ± 1 | 59 ± 1
C/C(=C/N)C(C)(Cl)CN -> C[C@H]1[C@@H](N)NC[C@@]1(C)Cl | -11 ± 1 | 67 ± 1
CC1=CC(C)(C=S)CC1 -> CC1=CC[C@@]2(C)[C@@H](S)[C@@H]12 | 7 ± 1 | 31 ± 1
CC1=CC(C)(C=S)CC1 -> C=S.CC1=CCC(C)=C1 | 24 ± 1 | 62 ± 2
C=C(CCNNS)SN -> C=C(CC[NH2+]N[S-])SN | 16 ± 1 | 30 ± 1
C=C(CCNNS)SN -> C=C(CCN=N)SN.S | 3 ± 1 | 32 ± 1
C=C(CCNNS)SN -> CC1(SN)CCN1NS | 0 ± 1 | 54 ± 2
C=C(CCNNS)SN -> CC(CCNNS)=S=N | 18 ± 1 | 79 ± 1
C=C(Br)C(=C)NCC -> CCNC1=C(Br)CC1 | 4 ± 1 | 40 ± 1
C=C(Br)C(=C)NCC -> C=C.C=C(Br)C(C)=N | 16 ± 1 | 56 ± 1
C=C(Br)C(=C)NCC -> Br.C#CC(=C)NCC | 32 ± 1 | 59 ± 1
C=C(Br)C(=C)NCC -> CC/N=C1\CC1(C)Br | 17 ± 1 | 68 ± 2
C=CC(C)/C=C(/CC)NC -> CC/C(=N\C)C1[C@H](C)[C@H]1C | 0 ± 1 | 34 ± 1
C=CC(C)/C=C(/CC)NC -> CCC1=C[C@H](C)[C@H](C)N1C | -17 ± 1 | 54 ± 1
C=CC(C)/C=C(/CC)NC -> C.C=C/C=C/C(CC)=N/C | 10 ± 1 | 63 ± 1
C=CC(C)/C=C(/CC)NC -> CC[C-]([NH2+]C)C1CC=C1C | 67 ± 1 | 89 ± 1
C=CC(C)/C=C(/CC)NC -> C=CC(C)C#CNC.CC | 41 ± 1 | 121 ± 1
N=C1CBC1 -> CBCC#N | -29 ± 1 | 40 ± 1
N=C1CBC1 -> B=CC(C)=N | 13 ± 1 | 52 ± 1
N=C1CBC1 -> NC1=CBC1 | -12 ± 1 | 63 ± 1
N[C@H]1C[C@@H](F)O1 -> F.N=CCC=O | 6 ± 1 | 28 ± 1
N[C@H]1C[C@@H](F)O1 -> C=CF.NC=O | 4 ± 1 | 57 ± 1
CC(C)(C#N)CC[SiH2]O -> CC1(C)C=N[SiH](O)CC1 | -17 ± 1 | 59 ± 1
CC(C)(C#N)CC[SiH2]O -> C=C[SiH2]O.CC(C)=C=N | 53 ± 1 | 67 ± 1
CC(C)(C#N)CC[SiH2]O -> CC1(C)CC[SiH2]N=C1O | 7 ± 1 | 68 ± 1
CC(C)(C#N)CC[SiH2]O -> CCC(C)(C)C#N.O=[SiH2] | 45 ± 1 | 71 ± 1
CC(C)(C#N)CC[SiH2]O -> CC(C)(C#N)C[CH-][SiH2][OH2+] | 62 ± 1 | 71 ± 1
CC(C)(C#N)CC[SiH2]O -> CCC(C)(C#N)C[SiH2]O | 3 ± 1 | 88 ± 1
CC(C)(C#N)CC[SiH2]O -> CC1(C)CC[SiH](O)C1=N | 1 ± 1 | 95 ± 2